Calculated start, saddle point and product (gas phase, electronic energies; ±0.7 kcal/mol)

C[C@@H]1C2=NCC[C@@]2(C)[C@@H]1C → C=CC1(C)CCN=C1CC

25
reactant, positions in Å
C 2.25 -0.67 -1.04
C 1.12 0.35 -1.11
C 0.70 1.01 0.17
N 0.70 2.20 0.64
C -0.51 2.25 1.51
C -1.48 1.20 0.92
C -0.50 0.13 0.42
C -0.34 -1.02 1.39
C -0.35 -0.24 -1.11
C -0.56 -1.67 -1.55
H 3.20 -0.16 -0.90
H 2.31 -1.25 -1.96
H 2.12 -1.37 -0.21
H 1.32 1.06 -1.91
H -0.92 3.26 1.50
H -0.23 2.02 2.54
H -2.02 1.65 0.09
H -2.21 0.83 1.65
H -0.24 -0.64 2.41
H 0.53 -1.64 1.18
H -1.22 -1.67 1.36
H -0.99 0.43 -1.69
H -0.30 -1.79 -2.60
H 0.04 -2.37 -0.97
H -1.61 -1.95 -1.43

25
transition state, 84.6 kcal/mol above the reactant
C 2.21 -0.81 -1.03
C 1.53 0.53 -1.00
C 0.69 0.99 0.08
N 0.62 2.18 0.55
C -0.54 2.25 1.45
C -1.46 1.08 1.04
C -0.49 0.09 0.39
C -0.21 -1.10 1.30
C -0.86 -0.27 -1.03
C -0.92 -1.59 -1.57
H 3.15 -0.73 -1.56
H 1.63 -1.61 -1.55
H 2.42 -1.20 -0.03
H 2.03 1.32 -1.55
H -1.03 3.22 1.35
H -0.21 2.15 2.49
H -2.20 1.44 0.32
H -2.01 0.65 1.88
H 0.13 -0.74 2.27
H 0.57 -1.76 0.90
H -1.11 -1.69 1.46
H -1.29 0.53 -1.62
H 0.11 -0.78 -1.74
H -0.65 -2.44 -0.96
H -1.36 -1.76 -2.54

25
product, -14.1 kcal/mol relative to the reactant
C 2.40 -0.68 -0.89
C 1.66 0.65 -1.08
C 0.60 0.93 -0.07
N 0.63 1.98 0.66
C -0.56 2.02 1.51
C -1.54 1.02 0.88
C -0.61 0.01 0.19
C -0.22 -1.10 1.17
C -1.20 -0.51 -1.09
C -1.35 -1.79 -1.43
H 3.21 -0.76 -1.60
H 1.73 -1.53 -1.05
H 2.82 -0.75 0.11
H 2.36 1.48 -1.04
H -0.95 3.03 1.55
H -0.28 1.73 2.52
H -2.15 1.53 0.13
H -2.21 0.55 1.59
H 0.19 -0.66 2.08
H 0.51 -1.78 0.76
H -1.11 -1.67 1.45
H -1.52 0.25 -1.79
H 1.20 0.65 -2.07
H -1.05 -2.60 -0.78
H -1.78 -2.06 -2.38

Bond lengths, start to saddle to product (Å; atoms in order): C2–C9 1.58, 2.52, 3.08; C10–H23 1.09, 1.32, 3.58; C2–H23 2.97, 2.07, 1.09